Computed reactions and their energies (gas phase, no zero-point energy; products apart; closed-shell steps only; machine-learned potential, ±0.7 kcal/mol)

# CN[C@@H]1CNN2C[C@@H]2P1[SiH3]
→ C=CN1NCC(NC)P1[SiH3]: energy change -18 kcal/mol
→ C/N=C/CNN1CC1P[SiH3]: energy change 12 kcal/mol
→ CN.[SiH3]P1C=CNN2CC21: energy change 11 kcal/mol
→ CN[C@H](C=N)P([SiH3])[C@H]1CN1: energy change -13 kcal/mol
→ CNC(CN)P([SiH3])C1=NC1: energy change -8 kcal/mol


# O=C1[C@@H](O)[C@]2(CO2)CN1S
→ O[C@]12O[C@H]1[C@]1(CO1)CN2S: energy change 31 kcal/mol
→ O=C[C@H]1CN(S)C(=O)[C@H]1O: energy change -21 kcal/mol
→ O=C1C(O)C(CO)=CN1S: energy change -12 kcal/mol
→ O=C1OC/C(=C\O)CN1S: energy change -13 kcal/mol


# C[C@@H]1O[C@@H]2C(=O)O[C@H]12
→ CC(C=O)OC=C=O: energy change 13 kcal/mol
→ CC1C=CO1.O=C=O: energy change -14 kcal/mol
→ C/C=C\OC(=O)C=O: energy change -15 kcal/mol
→ C[C@@H]1OC(=O)[C@@H]2O[C@H]12: energy change -16 kcal/mol
→ O=C1C[C@@H]2O[C@H]1[C@@H]2O: energy change 1 kcal/mol